Substituent effects on [R]N(OC)C(=O)O (loss of carbon dioxide), computed (gas phase, no zero-point energy; products apart; closed-shell steps only; lowest routes found; machine-learned potential, ±3 kJ/mol)

R = allyl: C=CCN(OC)C(=O)O → C=CCNOC.O=C=O

| R | barrier (kJ/mol) | reaction energy (kJ/mol) |
|---|---|---|
| ethyl | 160 | +1 |
| allyl | 161 | -2 |
| 2-oxopropyl | 163 | -7 |
| cyclopropyl | 164 | -10 |
| H | 173 | -5 |
| propynyl | 177 | -16 |